Computed reactions and their energies (electronic energies, gas phase; relative to separate molecules; from a machine-learned potential, ±0.6 kcal/mol)

Reactant: C#CC(=O)OC.C=CN(N)OC
Product: C#C[C@]1(OC)C[C@H](N(N)OC)O1
Reaction energy: 1.6 kcal/mol

* * *

Reactant: CC1(C)[C@H]2P[C@]1(C)CS2
Product: C=C1CSC(P)C1(C)C
Reaction energy: -1.0 kcal/mol

Reactant: CC1(C)[C@H]2P[C@]1(C)CS2
Product: CC1(C)C=PC1(C)CS
Reaction energy: 12.3 kcal/mol

Reactant: CC1(C)[C@H]2P[C@]1(C)CS2
Product: CC(C)=C(C)CSC=P
Reaction energy: 14.2 kcal/mol

Reactant: CC1(C)[C@H]2P[C@]1(C)CS2
Product: C=C(C)[C@H]1P[C@H](C)CS1
Reaction energy: -5.3 kcal/mol